Computed reactions and their energies (gas phase, no zero-point energy; reactants and products apart; closed-shell steps only; machine-learned potential, ±0.8 kcal/mol)

Start: COC(=O)c1ccccn1.O=CO

| product | reaction energy (kcal/mol) | kind |
|---|---|---|
| COC(O)(OC=O)c1ccccn1 | +6.0 | addition |
| CO.O=COC(=O)c1ccccn1 | +17.8 |  |
| COC(=O)C1=N[C@H]2C=C[C@@H]1[C@H](O)O2 | +29.4 | [4+2] cycloaddition |
| COC(=O)C1(OC=O)CC=CC=N1 | +19.7 | addition |
| COC(=O)[C@H]1C=C[C@H](C(=O)O)C=N1 | +7.5 | addition |
| CO/C(O)=C1\N=CC=CC1C(=O)O | +24.6 | addition |
| COC(=O)C1=NC(OC=O)C=CC1 | +17.9 | addition |
| COC(=O)C1=CCC(OC=O)C=N1 | +19.0 | addition |


Start: O=S(=O)(Cl)Cc1cccs1

| product | reaction energy (kcal/mol) | kind |
|---|---|---|
| Cl.O=S([O-])/C=C1\C=CC=[S+]1 | +34.1 | loss of hydrogen chloride |
| O=S(O)(Cl)=Cc1cccs1 | +43.7 | [1,3] hydrogen shift |
| O=S(=O)(Cl)/C=C\C=C/C=S | +38.1 |  |
| O=S1(O)(Cl)CC2=C1C=CS2 | +64.7 |  |
| C=S(=O)(Cl)Oc1cccs1 | +60.3 | [1,3] shift of a group |
| O=S(=O)(Cl)CC=C=CC=S | +47.3 |  |


Start: CC1OCC/C1=N\O

| product | reaction energy (kcal/mol) | kind |
|---|---|---|
| CC1OCC/C1=[NH+]\[O-] | +13.3 | [1,2] hydrogen shift |
| C=C/C(CCO)=N/O | +10.0 |  |
| C=C/C(=N\O)C(C)O | +8.6 |  |
| CCOC(C)C#[N+][O-] | +27.6 |  |
| C/C=C(/CCO)N=O | +24.4 |  |
| C=C(N=O)C(C)OC | +34.8 |  |


Start: C=[N+]=[N-].NCc1ccccn1

| product | reaction energy (kcal/mol) | kind |
|---|---|---|
| NCC1=C[C@H]2CN=N[C@H]2C=N1 | -3.8 | [3+2] cycloaddition |
| NC[C@]12CN=N[C@H]1C=CC=N2 | -6.7 | [3+2] cycloaddition |
| N#N.[CH2-][n+]1ccccc1CN | -28.7 | substitution at carbon |
| NC[C@]12N=CC=C[C@H]1CN=N2 | -6.6 | [3+2] cycloaddition |
| C=NN1[C@H]2C=CC(CN)=N[C@H]21 | +20.8 | cycloaddition |
| C=NN1[C@H]2C(CN)=NC=C[C@H]21 | +23.1 | cycloaddition |
| C=NN1[C@H]2C=C(CN)N=C[C@H]21 | +24.6 | [2+1] cycloaddition |


Start: CCC1=CNC(C)(Cl)O1

| product | reaction energy (kcal/mol) | kind |
|---|---|---|
| CCc1cnc(C)o1.Cl | -4.7 | loss of hydrogen chloride |
| CCC(=O)C/N=C(/C)Cl | -1.2 |  |


Start: COC(=O)c1ccccn1.Cl

| product | reaction energy (kcal/mol) | kind |
|---|---|---|
| COC(=O)C1=CC=CC(Cl)N1 | +2.6 | addition |
| COC(=O)C1(Cl)C=CCC=N1 | +20.5 | addition |
| COC(=O)C1=CC(Cl)CC=N1 | +14.4 | addition |
| COC(=O)C1=NC(Cl)CC=C1 | +15.1 | addition |
| COC(=O)[C@H]1N=CC=C[C@@H]1Cl | +17.1 | addition |
| COC(=O)C1=CCC(Cl)C=N1 | +15.5 | addition |


Start: C=P.Sc1ccccn1

| product | reaction energy (kcal/mol) | kind |
|---|---|---|
| SC1=N[C@H]2C=C[C@@H]1CP2 | -14.9 | [4+2] cycloaddition |
| S[C@]12C=C[C@H](C=N1)PC2 | -10.8 | [4+2] cycloaddition |
| CPC1C=CC=NC1=S | -5.9 | addition |
| SC1=CC2C=CN1CP2 | +7.3 | [4+2] cycloaddition |
| PCSc1ccccn1 | -24.8 | addition |


Start: C#CC1COC1.S=CCC1=CN1

| product | reaction energy (kcal/mol) | kind |
|---|---|---|
| C=C(C1COC1)C1(CC=S)C=N1 | -70.9 | addition |
| C1=C(/C=C/S/C=C/C2COC2)N1 | -42.4 | addition |